Calculated reactions (gas phase, electronic energies; relative to separate molecules; ±0.017 eV)

product, barrier (eV)

Reactions of C#CCC(=O)O.C=COC
C#CCC(=O)OC(C)OC	0.93
COC(C)C=C=CC(=O)O	1.41
COCCC=C=CC(=O)O	1.42
C#CCC(=O)OCCOC	1.99
C#C/C=C(/O)OCCOC	2.27
COC1CC=CCC(=O)O1	2.61